Calculated relative energies of isomers, eV (gas phase, electronic energies; best shapes found; machine-learned potential)

C[C@@H](Cl)[C@@](C)(S)PN  0.00
C[C@H](S)[C@](C)(Cl)PN  0.11 ± 0.02
C[C@@H](Cl)[C@@H](CS)PN  0.15 ± 0.02
CC(Cl)C1(C)S[PH2]1N  0.75 ± 0.02

NC(=O)C(Cl)CO  0.00
N/C(O)=C(\Cl)CO  0.96 ± 0.02
[NH3+]/C([O-])=C(\Cl)CO  1.97 ± 0.02

C=C=C(S)C(=N)CCC  0.00
C=C1NC(CCC)=C1S  0.15 ± 0.03
CCCC1=C(S)C(C)=N1  0.95 ± 0.03
CCCC1=C([S-])C(C)=[NH+]1  1.43 ± 0.09

CC(O)C1=CCNC1  0.00
C[C@@H](O)[C@]12CN[C@H]1C2  1.25 ± 0.02
C[C@@H](O)[C@@H]1[C@H]2CN[C@H]21  1.36 ± 0.02

C=CC(=O)C(=S)SC  0.00
CSC(=S)C1=CCO1  0.94 ± 0.02
CS/C(S)=C1\C=CO1  1.43 ± 0.02
CS/C(S)=C1/C=CO1  1.55 ± 0.02
C/[S+]=C1/S/C1=C/C[O-]  3.61 ± 0.02

CCC1(CN)CCOCC1  0.00
CCC(CC)(CN)CC=O  0.10 ± 0.03
C=CC(CC)(CN)CCO  0.53 ± 0.03
CCOCCC(C=N)CC  0.57 ± 0.03